Lowest calculated barriers found (electronic energies, gas phase; products apart; from a machine-learned potential, ±0.7 kcal/mol)

Reactant: C=C(C)C1(Cl)SCN=C1C
Product: CC(C)=C1SC=NC1(C)Cl
Reaction energy: -5.6 kcal/mol
Barrier: 49.3 kcal/mol

Reactant: C=C(C)C1(Cl)SCN=C1C
Product: C=C(C)c1scnc1C.Cl
Reaction energy: -4.6 kcal/mol
Barrier: 70.6 kcal/mol

Reactant: C=C(C)C1(Cl)SCN=C1C
Product: C=C(C)C1(Cl)SCNC1=C
Reaction energy: 12.7 kcal/mol
Barrier: 74.9 kcal/mol